Calculated reactions, lowest barriers found (gas phase, no zero-point energy; products apart; closed-shell steps only)

Start: C[C@H]1C(S)=C=N[C@@H]1SN

| product | reaction energy (kcal/mol) | barrier (kcal/mol) | kind |
|---|---|---|---|
| C[C@H]1C(=S)C=N[C@@H]1SN | -67.2 ± 2.1 | 10.7 ± 2.1 | [1,3] hydrogen shift |
| C[C@H]1C(S)=[C-]N2[NH2+]S[C@H]12 | 35.8 ± 2.1 | 39.9 ± 2.1 | ring closure (ring of 4) |

Start: C#CC(C)(C)CCC

| product | reaction energy (kcal/mol) | barrier (kcal/mol) | kind |
|---|---|---|---|
| C=C=C(C)C.C=CC | 22.1 ± 0.3 | 58.0 ± 0.3 | loss of propene |
| C#C.CCC=C(C)C | 26.4 ± 0.3 | 100.8 ± 0.3 | loss of acetylene |
| C=C1CC1(C)CCC | 4.5 ± 0.3 | 102.0 ± 0.4 |  |
| C#CCC(C)(C)CC | -0.8 ± 0.3 | 121.1 ± 0.4 |  |